Isomers by computed energy, kJ/mol (gas phase, electronic energies; best shapes found)

isomer,energy
C[C@@H]1CC[C@@H](N)C[Si@]1(C)CCl,0
CC[C@@H](C)[Si@](C)(/C=C/N)CCl,56 ± 3
CC[C@@H](C)[Si@@](C)(CCl)CC=N,59 ± 3

---

isomer,energy
C=C/C(O)=C\C(C)C,0
CC(C)[C@@H]1C(=O)[C@@H]1C,56 ± 1
CC(C)/C=C1/OC1C,86 ± 1

---

isomer,energy
COC(=O)CN(C=O)CS(C)=O,0
COC(=O)CN(C=O)[CH-][S+](C)O,101 ± 4
CO/C(O)=C\N(C=O)CS(C)=O,117 ± 4
[CH2-][S+](O)CN(C=O)CC(=O)OC,122 ± 4
[CH2-][S+]1CN(CC(=O)OC)C(O)O1,142 ± 4
COC1(O)CN(C=O)[CH-][S+](C)O1,185 ± 4

---

isomer,energy
O=c1ccn(O)cc1,0
O=C1C=CN2OC2C1,100 ± 2
OC1=C=CN(O)C=C1,165 ± 2